Lowest calculated barriers found (gas phase, no zero-point energy; relative to separate molecules; closed-shell steps only; machine-learned potential, ±0.8 kcal/mol)

reactant: CN(C)NS.C[C@@H]1[NH2+][BH2-][C@@H]1F
product: CC(CF)[NH2+][BH2-][NH+]([S-])N(C)C
reaction energy: -36.0 kcal/mol
barrier: 56.3 kcal/mol